Computed reactions and their energies (gas phase, electronic energies; relative to separate molecules; products apart, ions in contact; closed-shell steps only; machine-learned potential)

From C=C1NC1=O.CSN1C=C(C=N)S1

| product | reaction energy (kJ/mol) |
|---|---|
| C=C1N=C1OC1(C=N)CN(SC)S1 | -8 ± 4 |

* * *

From N#CCS(=O)[O-]

| product | reaction energy (kJ/mol) |
|---|---|
| C=C=NS(=O)[O-] | 83 ± 2 |
| N#C[CH-]S(=O)O | 95 ± 2 |
| C=S=O.N#C[O-] | 55 ± 2 |
| O=S1CO1.[C-]#N | 222 ± 2 |

* * *

From C#CC1=CC(=S)CC1

| product | reaction energy (kJ/mol) |
|---|---|
| C#CC1=CC(S)=CC1 | 25 ± 2 |

* * *

From N[C@@]1(C#CF)[C@H]2C[C@H]21

| product | reaction energy (kJ/mol) |
|---|---|
| N=C(C#CF)C1CC1 | -106 ± 2 |
| NC1=C([C]F)[C@H]2C[C@@H]12 | -5 ± 2 |
| C=C/C=C(/N)C#CF | -136 ± 2 |

* * *

From C/C=N\C=C=C=NC

| product | reaction energy (kJ/mol) |
|---|---|
| CN=C=C1C=NC1C | -30 ± 2 |
| CN=C=C1C=NCC1 | -134 ± 2 |

* * *

From S=CCCCl

| product | reaction energy (kJ/mol) |
|---|---|
| S/C=C/CCl | 2 ± 1 |
| C=CC=S.Cl | 57 ± 1 |
| S/C=C\CCl | 2 ± 1 |
| S[C@H]1C[C@@H]1Cl | 37 ± 1 |
| ClSC1CC1 | 38 ± 2 |
| CC(Cl)C=S | -7 ± 1 |